Computed reactions, easiest found (gas phase, electronic energies; relative to separate molecules; machine-learned potential, ±0.8 kcal/mol)

Start: C=C=C=CF.N=C=C(F)C=O

| product | reaction energy (kcal/mol) | barrier (kcal/mol) |
|---|---|---|
| CC(=C=CF)C(F)(C#N)C=O | -55 | 19 |
| C=C=C1C(=N)C(F)=COC1F | -62 | 23 |
| N=C=C(F)[C@@H]1CC#C[C@@H](F)O1 | +1 | 27 |
| N=C1C(=C=CF)COC=C1F | -50 | 31 |